Computed reactions, easiest found (gas phase, electronic energies; relative to separate molecules; ±0.6 kcal/mol)

reactant: CSC1=N[SiH2]1.NSC(=O)O
product: CSC(=N)[SiH2]OC(=O)SN
barrier: 8.7 kcal/mol
reaction energy: -51.8 kcal/mol

reactant: CC#CCBC(C)NN
product: CC#CC[BH-]1C(C)[NH+]1N
barrier: 3.2 kcal/mol
reaction energy: -12.5 kcal/mol

reactant: CC#CCBC(C)NN
product: CC#CB(C)C(C)NN
barrier: 51.9 kcal/mol
reaction energy: -21.1 kcal/mol